Reactions found by calculation (gas phase, no zero-point energy; products apart; closed-shell steps only)

C=C(C)[C:1](/C=C/C)([NH2:2])[OH:3]>>C=C(C)[C:1](/C=C/C)=[O:3].[NH3:2]
broken C1–N2, O3–H4; formed N2–H4
barrier 39 ± 1 kcal/mol, ΔE = 3 ± 1 kcal/mol

C=C(C)[C:1](/C=C/C)([NH2:2])[OH:3]>>C=C(C)[C:1](/C=C/C)=[NH:2].[OH2:3]
broken C1–O3, N2–H4; formed O3–H4
barrier 48 ± 1 kcal/mol, ΔE = 8 ± 1 kcal/mol

C/[CH:4]=[CH:3]/C(N)(O)C(=[CH2:1])[CH3:2]>>C[C@@H:4]1[CH2:1]C(=[CH2:2])[C@@](N)(O)[CH2:3]1
broken C2–H5; formed C1–C4, C3–H5
barrier 68 ± 2 kcal/mol, ΔE = -17 ± 1 kcal/mol

C=C(C)[C:1](N)([OH:2])/[CH:3]=C/C>>C=C(C)[C:1](N)=[O:2].CC=[CH2:3]
broken C1–C3, O2–H4; formed C3–H4
barrier 71 ± 1 kcal/mol, ΔE = -3 ± 1 kcal/mol

C=[C:1](C)[C:2](N)(/C=C/C)[OH:3]>>C/C=C/[C:2](N)=[O:3].C=[CH:1]C
broken C1–C2, O3–H4; formed C1–H4
barrier 72 ± 1 kcal/mol, ΔE = -3 ± 1 kcal/mol

C/C=C/C(O)([C:2](C)=[CH2:1])[NH2:3]>>C/C=C/C1(O)[C:2](C)([CH3:1])[NH:3]1
broken N3–H4; formed C1–H4, C2–N3
barrier 76 ± 1 kcal/mol, ΔE = 8 ± 1 kcal/mol

CC[B:1](C)[CH:2](C)[CH2:3][Br:4]>>CC[B:1](C)[Br:4].C[CH:2]=[CH2:3]
broken B1–C2, C3–Br4; formed B1–Br4
barrier 19 ± 1 kcal/mol, ΔE = -1 ± 1 kcal/mol

CC[B:1](C)[CH:2](CBr)[CH3:3]>>BrC[CH:2]=[CH2:3].CC[BH:1]C
broken B1–C2, C3–H4; formed B1–H4
barrier 36 ± 1 kcal/mol, ΔE = 34 ± 1 kcal/mol

CC[B:1](C)[CH:2](C)[CH2:3]Br>>C/[CH:2]=[CH:3]/Br.CC[BH:1]C
broken B1–C2, C3–H4; formed B1–H4
barrier 43 ± 1 kcal/mol, ΔE = 34 ± 1 kcal/mol

CC[B:1](C)[CH:2](CBr)[CH3:3]>>CC[B:1](C)[CH2:3][CH2:2]CBr
broken B1–C2, C3–H4; formed B1–C3, C2–H4
barrier 52 ± 1 kcal/mol, ΔE = 0 ± 1 kcal/mol

CCB(C)[CH:1](C)[CH2:2][Br:3]>>CCB(C)[C:1](C)=[CH2:2].[BrH:3]
broken C1–H4, C2–Br3; formed Br3–H4
barrier 54 ± 1 kcal/mol, ΔE = 18 ± 1 kcal/mol

C[C@@H:1]1[O:2][C@@:3]1(F)[Br:4]>>C[CH:1]([C:3](F)=[O:2])[Br:4]
broken C1–O2, C3–Br4; formed C1–Br4
barrier 32 ± 1 kcal/mol, ΔE = -35 ± 1 kcal/mol

F[C@]1(Br)[C@H:2]([CH3:1])[O:3]1>>FC(Br)([CH:2]=[CH2:1])[OH:3]
broken C1–H4, C2–O3; formed O3–H4
barrier 53 ± 1 kcal/mol, ΔE = -14 ± 1 kcal/mol

CC(N(C)OCNO)[C:1](=[NH:2])[F:3]>>CC(N(C)OCNO)[C:1]#[N:2].[FH:3]
broken C1–F3, N2–H4; formed F3–H4
barrier 56 ± 1 kcal/mol, ΔE = 6 ± 1 kcal/mol

C[CH:1](C(=N)F)[N:2](C)[O:3]CNO>>C/[C:1](C(=N)F)=[N:2]\C.ONC[OH:3]
broken C1–H4, N2–O3; formed O3–H4
barrier 60 ± 1 kcal/mol, ΔE = -20 ± 1 kcal/mol

CC(C(=N)F)[N:1]([CH3:2])[O:3]CNO>>CC(C(=N)F)[N:1]=[CH2:2].ONC[OH:3]
broken N1–O3, C2–H4; formed O3–H4
barrier 60 ± 1 kcal/mol, ΔE = -18 ± 1 kcal/mol

CC(C(=N)F)N(C)O[CH2:1][NH:2][OH:3]>>CC(C(=N)F)N(C)O[CH:1]=[NH:2].[OH2:3]
broken C1–H4, N2–O3; formed O3–H4
barrier 67 ± 1 kcal/mol, ΔE = -31 ± 1 kcal/mol